Calculated barriers (gas phase, electronic energies; closed-shell steps only)

reactant: CC(O)CN=[N+]=[N-]
product: CC(O)C=N.N#N
barrier: 178 ± 9 kJ/mol

reactant: CC(O)CN=[N+]=[N-]
product: C=NC(C)O.N#N
barrier: 190 ± 9 kJ/mol

reactant: CC(O)CN=[N+]=[N-]
product: C=C(C)O.[N-]=[N+]=N
barrier: 203 ± 2 kJ/mol

reactant: CC(O)CN=[N+]=[N-]
product: CC(O)/C=N\N=N
barrier: 277 ± 2 kJ/mol

reactant: CC(O)CN=[N+]=[N-]
product: CC1CN=[N+]([NH-])O1
barrier: 318 ± 2 kJ/mol

reactant: CC(O)CON=O
product: CC(CO)ON=O
barrier: 168 ± 2 kJ/mol

reactant: CC(O)CON=O
product: CC(O)C=O.N=O
barrier: 195 ± 2 kJ/mol

reactant: CC(O)CON=O
product: C=O.CC(O)N=O
barrier: 262 ± 2 kJ/mol

reactant: CC(O)CON=O
product: C=CCON=O.O
barrier: 303 ± 2 kJ/mol

reactant: CC(O)CON=O
product: CC=O.CON=O
barrier: 396 ± 2 kJ/mol